Calculated reactions, lowest barriers found (gas phase, no zero-point energy; reactants and products apart; closed-shell steps only)

reaction, reaction energy, barrier (kcal/mol)
C(=C/C1CC1)/C=C/C1CC1>>C=C/C=C\C/C=C\C1CC1,-4.0 ± 0.4,57.6 ± 2.0
C=CC/C=C/C.C=CC=C>>C/C=C/CC1CC=CCC1,-43.8 ± 0.4,23.8 ± 0.4
C=CC/C=C/C.C=CC=C>>C=C/C=C\[C@H](C)[C@H](C)C=C,-24.0 ± 0.4,33.6 ± 0.4
C/C=C\C(=O)O.Cl>>CC(Cl)C=C(O)O,4.6 ± 0.5,18.2 ± 0.5
C/C=C\C(=O)O.Cl>>C/C=C\C(O)(O)Cl,10.5 ± 0.5,24.4 ± 0.5
C/C=C\C(=O)O.Cl>>CC(Cl)CC(=O)O,-19.0 ± 0.5,39.7 ± 0.5
C/C=C\C(=O)O.Cl>>CCC(Cl)C(=O)O,-14.4 ± 0.5,48.4 ± 0.5
C=C(C)c1ccc(F)cc1.C=CO>>CC1=C2C=CC(F)=C[C@H]2C[C@H](O)C1,-13.1 ± 0.9,35.5 ± 0.9
C=C(C)c1ccc(F)cc1.C=CO>>C=C(C)[C@H]1C=CC(F)=C[C@@H]1CC=O,5.4 ± 0.9,47.1 ± 0.9
C=C(C)c1ccc(F)cc1.C=CO>>C=COC1(F)C=CC(C(=C)C)=CC1,10.4 ± 0.9,64.1 ± 0.9
C=C(C)c1ccc(F)cc1.C=CO>>C=C(C)[C@@]1(/C=C/O)C=C[C@@H](F)C=C1,15.2 ± 0.9,65.5 ± 0.9
C/C(=C/C(F)F)S(C)(=O)=O>>C=S(=O)(O)/C(C)=C\C(F)F,47.0 ± 0.7,63.6 ± 0.7
C/C(=C/C(F)F)S(C)(=O)=O>>CC1=CC(F)(F)S1(C)(=O)O,53.5 ± 0.7,78.2 ± 0.7
C/C(=C/C(F)F)S(C)(=O)=O>>CC1(S(C)(=O)=O)CC1(F)F,9.2 ± 0.7,82.6 ± 0.7
C/C(=C/C(F)F)S(C)(=O)=O>>C=C(/C=C/F)S(C)(=O)=O.F,16.9 ± 0.7,83.5 ± 0.7
C/C(=C/C(F)F)S(C)(=O)=O>>C.CC(C=C(F)F)=S(=O)=O,35.8 ± 0.7,91.6 ± 0.7
C/C(Br)=C/CO>>Br.C=C=CCO,33.4 ± 0.5,65.3 ± 0.5
C/C(Br)=C/CO>>C=CC(C)(O)Br,-5.0 ± 0.4,71.1 ± 0.4
C/C(Br)=C/CO>>C=C=C(C)Br.O,24.1 ± 0.4,74.0 ± 0.4
C/C(Br)=C/CO>>C[C@H](Br)[C@H]1CO1,9.6 ± 0.4,75.8 ± 0.4
C/C(Br)=C/CO>>C=CC(=C)Br.O,11.0 ± 0.4,83.2 ± 0.4
C/C(Br)=C/CO>>C=C(C)Br.C=O,19.5 ± 0.4,90.3 ± 0.5
C/C(Br)=C/CO>>C/C(Br)=C/C=O.[H][H],22.3 ± 0.4,92.9 ± 0.5
C=C/C=C/CC.CN>>C/C=C\C(CC)CN,-21.1 ± 0.6,43.0 ± 2.1
C=C/C=C/CC.CN>>CC/C=C/C(C)NC,-16.3 ± 0.6,53.1 ± 0.6
C=C/C=C/CC.CN>>CCC/C=C/CNC,-14.2 ± 0.6,61.8 ± 0.6
C=C(C)OC(C)=O.C=P>>C=C(CPC)OC(C)=O,-27.7 ± 0.6,16.1 ± 0.6
C=C(C)OC(C)=O.C=P>>C=C(CCP)OC(C)=O,-22.9 ± 0.6,20.9 ± 0.6
C=C(C)OC(C)=O.C=P>>C=PC(C)(C)OC(C)=O,-26.4 ± 0.6,34.4 ± 0.6
C=C(C)OC(C)=O.C=P>>C=C(C)OPCC(C)=O,-26.3 ± 0.6,38.1 ± 0.7
C=C(C)OC(C)=O.C=P>>CC(=O)C1(C)CPCO1,-27.5 ± 0.6,53.3 ± 0.6